Loss of hydrogen cyanide, calculated (electronic energies, gas phase; products apart; closed-shell steps only; machine-learned potential, ±2 kJ/mol)

(reaction energy; kJ/mol)
- CC[C@@H](C)[C@@H](C=N)C=S → C#N.CCC(C)/C=C\S: 28
- CCC(C)C/C(C)=N/C=N → C#N.CCC(C)CC(C)=N: 38
- CCCC(C)CC=N → C#N.CCCC(C)C: 31
- CCOC(=O)OC(C)(C)C=N → C#N.CCOC(=O)OC(C)C: 34
- C=CC(N=C)N=C → C#N.C=C/C=N/C: -21
- CC1=CC(C#N)N1 → C#N.CC1=CC=N1: 226
- N/N=C\C(N)=O → C#N.NC(N)=O: -88
- CC1=CC(C#N)N1 → C#N.C=C1C=CN1: 134
- C[C@@](F)(Cl)[C@]1(C)C[C@@H]1C=N → C#N.CC(F)(Cl)C1(C)CC1: 39
- N#CC1(F)CCCN=N1 → C#N.FC1=NN=CCC1: 36
- C=CC(N=C)N=C → C#N.C=C/C=N\C: -5
- C=CC(N=C)N=C → C#N.C=N/C=C/C: -15